Computed barriers and reaction energies (electronic energies, gas phase; relative to the pair in contact; products in contact; from a machine-learned potential)

C[S-:2].O=C1C=CC(=O)[C:1](O)=C1 → C[S:2][C:1]1(O)C=C([O-])C=CC1=O (addition): formed C1–S2; barrier 0.24 ± 0.03 eV   ΔE 0.11 ± 0.03 eV


C[S-:2].O=C1C=C(CF)C(=O)[CH:1]=C1 → C[S:2][CH:1]1C=C([O-])C=C(CF)C1=O (addition): formed C1–S2; barrier 0.26 ± 0.04 eV   ΔE 0.17 ± 0.04 eV

C[S-:2].O=C1C=CC(=O)[C:1](CF)=C1 → C[S:2][C:1]1(CF)C=C([O-])C=CC1=O (addition): formed C1–S2; barrier 0.31 ± 0.04 eV   ΔE 0.18 ± 0.04 eV

C[S-:2].O=C1C=CC(=O)C([CH2:1]F)=C1 → C[SH:2].O=C1C=CC([O-])=C/C1=[CH:1]/F (hydrogen transfer between molecules): broken C1–H3; formed H3–S2; barrier 1.25 ± 0.09 eV   ΔE 0.66 ± 0.04 eV

O=C1C=CC(=[O:1])C(CF)=C1.[CH3:2][S-:3] → [O-]c1ccc([O:1][CH2:2][SH:3])c(CF)c1 (addition): broken C2–H4; formed O1–C2, S3–H4; barrier 2.44 ± 0.04 eV   ΔE 0.08 ± 0.04 eV


O=C1C=CC(=O)[CH:1]=C1[N+](=O)[O-].[Cl-:2] → O=C1C=CC(=O)[CH:1]([Cl:2])C1=[N+]([O-])[O-] (addition): formed C1–Cl2; barrier 0.03 ± 0.04 eV   ΔE -0.05 ± 0.04 eV

O=C1C=[CH:1][C:2](=O)C=C1[N+](=O)[O-].[Cl-:3] → O=C(/C=[CH:1]/[Cl:3])C(C=[C:2]=O)=[N+]([O-])[O-] (two become one): broken C1–C2; formed C1–Cl3; barrier 2.41 ± 0.09 eV   ΔE 1.50 ± 0.04 eV